Dissociation, calculated (gas phase, electronic energies; products in contact; closed-shell steps only; machine-learned potential)

(reaction energy; kcal/mol)
C=NC(C)O/N=C/SC → C=[N+]=CC.CS/C=N/[O-]: +60.6 ± 2.1
CN(S)OC(O)F → CN=[SH+].[O-]C(O)F: +47.6 ± 2.1
CN1BN[C@@H](Br)[C@@]1(S)Cl → C[N+]1=C(S)C(Br)NB1.[Cl-]: +22.6 ± 0.6
C=C=C(ON)SN → C=C=C=[S+]N.N[O-]: +42.7 ± 2.1
CP(N1NO1)C(C)(O)NO → C/C(O)=P(\C)=[N+]1\NO1.[NH-]O: +64.5 ± 2.1
CN(O)C1=NSCNC1 → C/N=C1/CNC[S+]=N1.[OH-]: +45.7 ± 2.1
CO/C([O-])=C\C(O)C#N → COC(=O)/C=C/O.[C-]#N: -12.6 ± 0.7